Computed reactions, easiest found (gas phase, no zero-point energy; reactants and products apart)

C/C=C(/N)[C@H](O)O[C@H](C)OC

| product | barrier (kcal/mol) | reaction energy (kcal/mol) | kind |
|---|---|---|---|
| CC[C@@]1(N)O[C@@H]1O[C@H](C)OC | 42.6 ± 0.8 | 9.5 ± 0.8 |  |
| C/C=C(/N)C=O.COC(C)O | 52.2 ± 0.8 | 8.5 ± 0.8 |  |
| CC=C=N.O.[CH]OC(C)OC | 104.6 ± 0.8 | 99.9 ± 0.8 |  |

* * *

COC(O)OCl.O=C=C=CCCl

| product | barrier (kcal/mol) | reaction energy (kcal/mol) | kind |
|---|---|---|---|
| COC(OCl)OC(=O)/C=C/CCl | 29.4 ± 0.8 | -48.4 ± 0.8 | addition |
| COC(OCl)OC(O)=C=CCCl | 44.5 ± 0.8 | -6.2 ± 0.8 | addition |

* * *

CC1(S)C=C1.CC1=NC1(C)F

| product | barrier (kcal/mol) | reaction energy (kcal/mol) | kind |
|---|---|---|---|
| CC1(S[C@]2(C)N[C@]2(C)F)C=C1 | 38.8 ± 0.8 | -23.0 ± 0.8 | addition |

* * *

C=C(F)N(CCl)CCC

| product | barrier (kcal/mol) | reaction energy (kcal/mol) | kind |
|---|---|---|---|
| [CH2-]/[N+](CCC)=C(\F)CCl | 43.8 ± 0.7 | 34.0 ± 0.6 | [1,4] shift of a group |
| C/C(F)=N/CCl.C=CC | 54.0 ± 0.7 | 11.8 ± 0.6 | loss of propene |
| C#CN(CCl)CCC.F | 61.1 ± 0.6 | 34.4 ± 0.6 | loss of hydrogen fluoride |
| [CH-]=C(F)[NH+](CCl)CCC | 81.1 ± 0.6 | 70.0 ± 0.6 | [1,3] hydrogen shift |

* * *

C[C@]1(N)COC[C@]1(C)Cl

| product | barrier (kcal/mol) | reaction energy (kcal/mol) | kind |
|---|---|---|---|
| CC1=COCC1(C)N.Cl | 49.9 ± 0.7 | 13.9 ± 0.6 | loss of hydrogen chloride |
| C=C1COCC1(C)Cl.N | 74.7 ± 0.6 | 17.7 ± 0.6 | loss of ammonia |
| CC(=N)COCC(C)Cl | 95.6 ± 0.6 | 11.1 ± 0.6 |  |
| COCC(C)(Cl)C(C)=N | 100.1 ± 0.6 | 12.8 ± 0.6 |  |
| C[C@H]1[C@@H](N)OC[C@]1(C)Cl | 113.0 ± 0.6 | -6.0 ± 0.6 |  |

* * *

C[C@](S)(OCO)O[C@H](O)F

| product | barrier (kcal/mol) | reaction energy (kcal/mol) | kind |
|---|---|---|---|
| CC(=S)OCO.OC(O)F | 36.8 ± 0.7 | 0.2 ± 0.7 |  |
| CC(S)(OC=O)OCO.F | 37.9 ± 0.7 | 4.2 ± 0.7 | loss of hydrogen fluoride |
| CC(=S)OC(O)F.OCO | 39.0 ± 0.7 | 6.8 ± 0.7 |  |
| CC(O)(S)OCO.O=CF | 47.8 ± 0.7 | 8.6 ± 0.7 |  |
| C=O.C[C@@](O)(S)O[C@H](O)F | 51.8 ± 0.7 | 16.2 ± 0.7 | loss of formaldehyde |

* * *

S=C=NOCOC(Cl)CCl

| product | barrier (kcal/mol) | reaction energy (kcal/mol) | kind |
|---|---|---|---|
| N#CS.O=COC(Cl)CCl | 27.9 ± 0.7 | -46.1 ± 0.7 |  |
| Cl.S=C=NOCO/C=C/Cl | 51.3 ± 0.7 | 23.5 ± 0.7 | loss of hydrogen chloride |

* * *

CC1=C(F)CCOC1

| product | barrier (kcal/mol) | reaction energy (kcal/mol) | kind |
|---|---|---|---|
| C=C(C)C(=C)F.C=O | 52.8 ± 0.6 | 29.3 ± 0.6 | retro-[4+2] cycloaddition |
| C=C/C(F)=C(/C)CO | 74.8 ± 0.6 | 12.2 ± 0.6 |  |
| C[C@]12CO[C@H]1C[C@H]2F | 88.0 ± 2.1 | 26.7 ± 0.6 |  |
| CC1=C=CCOC1.F | 89.3 ± 0.6 | 55.2 ± 0.6 | loss of hydrogen fluoride |